Computed reactions, easiest found (gas phase, no zero-point energy; products apart; ±0.02 eV)

CO/C(C)=N/CC=O

| product | barrier (eV) | reaction energy (eV) |
|---|---|---|
| COC1(C)N=CCO1 | 2.36 | -0.09 |
| C=NC(=C)OC.C=O | 3.27 | 1.72 |
| C=O.C[C]NCC=O | 3.93 | 2.60 |